Substituent effects on [R]C#C with cyanomethanide (addition), computed (electronic energies, gas phase; relative to the pair in contact; lowest routes found; from a machine-learned potential, ±0.6 kcal/mol)

R = dimethylphosphino: C#CP(C)C.[CH2-]C#N → CP(C)/[C-]=C\CC#N

| R | barrier relative to R = H (kcal/mol) | reaction energy (kcal/mol) |
|---|---|---|
| trimethylsilyl | -4 | -10 |
| phenoxy | -4 | -36 |
| dimethylphosphino | -3 | -18 |
| trifluoromethyl | -1 | -31 |
| H | 0 | -10 |
(R = H: 14 kcal/mol)